Computed reactions and barriers (electronic energies, gas phase; products apart; closed-shell steps only; from a machine-learned potential)

C/N=[C:2](\[BH:1]C)[CH2:3]C>>C[N+]#[C:2][BH-:1](C)[CH2:3]C
broken C2-C3; formed B1-C3
Ea = 90 ± 2 kJ/mol, reaction energy -10 ± 2 kJ/mol

CB/C([CH2:1]C)=[N:2]\C>>CB/C(=[CH:1]/C)[NH:2]C
broken C1-H3; formed N2-H3
Ea = 257 ± 2 kJ/mol, reaction energy -15 ± 2 kJ/mol

CC/[C:2](=N/[CH3:3])[BH:1]C>>CC/[CH:2]=N/[CH2:3][BH:1]C
broken B1-C2, C3-H4; formed B1-C3, C2-H4
Ea = 281 ± 2 kJ/mol, reaction energy -15 ± 2 kJ/mol

CC[C:1](NC)([NH:2]/C=C/N)[O:3]C>>CC/[C:1](NC)=[N:2]/C=C/N.C[OH:3]
broken C1-O3, N2-H4; formed O3-H4
Ea = 166 ± 3 kJ/mol, reaction energy 39 ± 3 kJ/mol

CNC(N/[CH:2]=[CH:3]/N)(OC)[CH2:1]C>>CN[C@@]1(OC)N[CH2:2][C@@H:3](N)[C@H:1]1C
broken C1-H4; formed C1-C3, C2-H4
Ea = 401 ± 9 kJ/mol, reaction energy -63 ± 3 kJ/mol

C/C(=C\[CH3:1])[CH:2](C1COC1)[SH:3]>>C/C(C=[CH2:1])=[CH:2]/C1COC1.[SH2:3]
broken C1-H4, C2-S3; formed S3-H4
Ea = 285 ± 4 kJ/mol, reaction energy 83 ± 3 kJ/mol

C/C=C(\C)C(S)[CH:1]1[CH2:2][O:3][CH2:4]1>>C/C=C(\C)C(S)[CH:1]=[CH2:4].[CH2:2]=[O:3]
broken C1-C2, O3-C4
Ea = 287 ± 3 kJ/mol, reaction energy 44 ± 3 kJ/mol

C/C=C(\C)[CH:1]([SH:2])[CH:3]1CO[CH2:4]1>>C/C=C(\C)[C@@H:1]1[C@@H:3]([SH:2])CO[CH2:4]1
broken C1-S2, C3-C4; formed C1-C4, S2-C3
Ea = 307 ± 3 kJ/mol, reaction energy -75 ± 3 kJ/mol

C/C=C(\C)C(S)[CH:1]1C[O:2]C1>>C/C=C(\C)C(S)[C-:1]1C[OH+:2]C1
broken C1-H3; formed O2-H3
Ea = 363 ± 3 kJ/mol, reaction energy 349 ± 3 kJ/mol